Computed reactions, easiest found (gas phase, no zero-point energy; relative to separate molecules; from a machine-learned potential)

C=P(C)(C)C.OCCC1=CC1
* CP(C)(C)(C)OCCC1=CC1, reaction energy -89 ± 3 kJ/mol, activation energy 4 ± 3 kJ/mol  (addition)
* CP1(C)(C)C=C(CCO)CC1, reaction energy -222 ± 3 kJ/mol, activation energy 169 ± 9 kJ/mol